Partners for C/C=C\Br: lowest calculated barriers found (gas phase, no zero-point energy; relative to separate molecules; products apart, ions in contact; closed-shell steps only)

| partner | products | barrier (kJ/mol) | reaction energy (kJ/mol) |
|---|---|---|---|
| hydrogen chloride | CC(Cl)CBr | 169 ± 1 | -86 ± 1 |
| nitrone | C[C@H]1ON(C)C[C@H]1Br | 53 ± 2 | -137 ± 2 |
| silane | CCC([SiH3])Br | 225 ± 2 | -128 ± 1 |
| pyrrole | C[C@H]1[C@@H](Br)[C@H]2C=C[C@@H]1N2 | 124 ± 3 | -21 ± 3 |
| phosphine | CC(P)CBr | 201 ± 8 | -109 ± 2 |
| dimethylamine | C/C=C\[NH+](C)C.[Br-] | 136 ± 2 | 19 ± 2 |
| water | CC(O)CBr | 238 ± 2 | -68 ± 1 |
| methanol | Br.C/C=C\OC | 193 ± 2 | 5 ± 2 |